Calculated reactions, lowest barriers found (gas phase, electronic energies; products apart; closed-shell steps only; from a machine-learned potential)

Reactions of COC(C)(OC)C1CC1
1. C=CCC(C)(OC)OC; barrier 71.5 ± 2.0 kcal/mol, ΔE -5.4 ± 0.4 kcal/mol
2. CO.COC(C)=C1CC1; barrier 73.3 ± 0.4 kcal/mol, ΔE 30.6 ± 0.4 kcal/mol  (loss of methanol)
3. C/C=C/C(C)(OC)OC; barrier 76.0 ± 2.0 kcal/mol, ΔE -2.7 ± 0.4 kcal/mol
4. C=C(C)C(C)(OC)OC; barrier 77.8 ± 2.0 kcal/mol, ΔE -6.7 ± 0.4 kcal/mol
5. COCC/C=C(/C)OC; barrier 80.8 ± 0.4 kcal/mol, ΔE 1.3 ± 0.4 kcal/mol


Reactions of COC(CCC(C)=O)OC
1. CO.CO/C=C/CC(C)=O; barrier 68.9 ± 0.4 kcal/mol, ΔE 21.0 ± 0.4 kcal/mol  (loss of methanol)
2. COC(C/C=C(/C)O)OC; barrier 72.8 ± 0.4 kcal/mol, ΔE 8.3 ± 0.4 kcal/mol  ([1,3] hydrogen shift)
3. C.COC(=O)CCC(C)=O; barrier 88.2 ± 2.0 kcal/mol, ΔE -21.6 ± 0.4 kcal/mol  (loss of methane)
4. C.COC(CC=C=O)OC; barrier 90.6 ± 0.4 kcal/mol, ΔE 27.1 ± 0.4 kcal/mol  (loss of methane)


Reactions of CCC(OC)(OC)B(O)O
1. C=O.CC/C(=[O+]/C)[BH-](O)O; barrier 70.4 ± 0.7 kcal/mol, ΔE 65.2 ± 0.7 kcal/mol  (loss of formaldehyde)
2. CC=C(OC)OC.OBO; barrier 75.0 ± 0.7 kcal/mol, ΔE 27.3 ± 0.7 kcal/mol
3. CCC1(OC)OCOB1O.[H][H]; barrier 88.0 ± 0.7 kcal/mol, ΔE 22.9 ± 0.7 kcal/mol  (loss of hydrogen)
4. COB(O)C(C)(OC)OC; barrier 114.0 ± 0.8 kcal/mol, ΔE 12.8 ± 0.7 kcal/mol


Reactions of COC(CCC(=O)O)(OC)C1CC1
1. COC(CC=C(O)O)(OC)C1CC1; barrier 78.5 ± 0.5 kcal/mol, ΔE 19.8 ± 0.5 kcal/mol  ([1,3] hydrogen shift)
2. CCC(OC)(OC)C1CC1.O=C=O; barrier 78.7 ± 0.5 kcal/mol, ΔE -4.9 ± 0.5 kcal/mol  (loss of carbon dioxide)
3. COC(CC=C=O)(OC)C1CC1.O; barrier 83.6 ± 0.5 kcal/mol, ΔE 37.2 ± 0.5 kcal/mol  (loss of water)
4. COC1(OC)CCCC(C(=O)O)C1; barrier 88.1 ± 0.5 kcal/mol, ΔE -28.1 ± 0.5 kcal/mol
5. C=CC(=O)O.COC(OC)C1CC1; barrier 103.4 ± 0.5 kcal/mol, ΔE 28.1 ± 0.5 kcal/mol


Reactions of COC(Br)(CCF)OC
1. Br.COC(=CCF)OC; barrier 21.2 ± 0.6 kcal/mol, ΔE 22.3 ± 0.7 kcal/mol  (loss of hydrogen bromide)
2. CBr.COC(=O)CCF; barrier 52.8 ± 0.7 kcal/mol, ΔE -11.1 ± 0.6 kcal/mol  (loss of bromomethane)
3. C=CC(Br)(OC)OC.F; barrier 63.6 ± 0.6 kcal/mol, ΔE 14.8 ± 0.6 kcal/mol  (loss of hydrogen fluoride)
4. COC.O=C(Br)CCF; barrier 65.8 ± 0.8 kcal/mol, ΔE 7.7 ± 0.6 kcal/mol
5. CO.CO/C(Br)=C/CF; barrier 72.6 ± 0.6 kcal/mol, ΔE 27.9 ± 0.6 kcal/mol  (loss of methanol)
6. COC1(Br)CCCO1.F; barrier 90.1 ± 0.7 kcal/mol, ΔE -8.8 ± 0.6 kcal/mol  (loss of hydrogen fluoride)


Reactions of COC(CB(O)O)(OC)OC
1. CO.COC(=CB(O)O)OC; barrier 70.0 ± 0.8 kcal/mol, ΔE 19.1 ± 0.8 kcal/mol  (loss of methanol)
2. C=O.COC(CB(O)O)OC; barrier 77.5 ± 0.8 kcal/mol, ΔE 21.1 ± 0.8 kcal/mol  (loss of formaldehyde)
3. COC(C)(OC)OCB(O)O; barrier 90.4 ± 0.8 kcal/mol, ΔE 2.0 ± 0.8 kcal/mol


Reactions of COC([SiH3])(CCC(=O)O)OC
1. CO[SiH2]C(CCC(=O)O)OC; barrier 42.3 ± 0.8 kcal/mol, ΔE -34.1 ± 0.8 kcal/mol
2. COC1(OC)CCC(O)O[SiH2]1; barrier 46.4 ± 0.8 kcal/mol, ΔE -23.7 ± 0.8 kcal/mol
3. CO.COC(=[SiH2])CCC(=O)O; barrier 61.2 ± 0.8 kcal/mol, ΔE 32.8 ± 0.8 kcal/mol  (loss of methanol)
4. COC1(OC)CCC(=O)[SiH2]1.O; barrier 77.2 ± 0.8 kcal/mol, ΔE 16.9 ± 0.8 kcal/mol  (loss of water)
5. CCC([SiH3])(OC)OC.O=C=O; barrier 77.6 ± 0.8 kcal/mol, ΔE -2.6 ± 0.8 kcal/mol  (loss of carbon dioxide)


Reactions of COC(CCCO)(OC)C(F)F
1. CO[C@@H](F)[C@](F)(CCCO)OC; barrier 72.6 ± 0.8 kcal/mol, ΔE -3.6 ± 0.8 kcal/mol
2. C=CCC(OC)(OC)C(F)F.O; barrier 73.8 ± 0.8 kcal/mol, ΔE 15.8 ± 0.8 kcal/mol  (loss of water)
3. CO.COC(CCCO)=C(F)F; barrier 87.8 ± 0.9 kcal/mol, ΔE 31.3 ± 0.8 kcal/mol  (loss of methanol)
4. C=O.CCC(OC)(OC)C(F)F; barrier 95.3 ± 0.8 kcal/mol, ΔE 20.3 ± 0.8 kcal/mol  (loss of formaldehyde)
5. COC(CCO)(CC(F)F)OC; barrier 119.0 ± 0.8 kcal/mol, ΔE 1.1 ± 0.8 kcal/mol
6. COC(OC)C(CCO)C(F)F; barrier 121.1 ± 0.9 kcal/mol, ΔE -0.3 ± 0.8 kcal/mol